Computed reactions, easiest found (gas phase, no zero-point energy; reactants and products apart; closed-shell steps only; from a machine-learned potential)

product, barrier, reaction energy (kcal/mol)

From CP/C(C)=C(/O)CO
C=C(O)/C(C)=P/C.O	61.3 ± 0.6	10.2 ± 0.6
C/P=C(/C)C(O)CO	67.9 ± 0.7	5.8 ± 0.6
C.CC(=P)/C(O)=C/O	72.0 ± 0.6	16.4 ± 0.6
C.C[PH]#CC(=O)CO	79.6 ± 0.6	55.3 ± 0.6
C=O.CC#CPC.O	86.2 ± 0.6	45.6 ± 0.6
C.CP=C=C(O)CO	99.2 ± 2.1	31.1 ± 0.6

From CC(ON)C1=CC=CC1
CC(ON)C1=CCC=C1	29.9 ± 0.6	-0.5 ± 0.6
CC=C1CC=CC1.N=O	48.3 ± 0.7	30.3 ± 0.6
CC(=O)C1=CC=CC1.N	69.4 ± 0.6	-40.8 ± 0.6

From B1CC2CCN([SiH2]2)S1
SBCC1CC=N[SiH2]1	61.2 ± 2.1	-0.7 ± 0.6
B1C[C@H]2CCN[Si@H]2S1	69.5 ± 2.1	-43.5 ± 0.6
C=CC1C[BH2-][S+]=N[SiH2]1	70.1 ± 0.6	50.1 ± 0.6
SB1CC2CCN1[SiH2]2	79.4 ± 0.6	-19.0 ± 0.6
CC1C2C[BH-]3N([SiH2]2)[S+]31	83.2 ± 0.6	-3.3 ± 0.6

From CC(=O)[OH+]C[Si](C)(C)Cl
C/C(O)=[O+]/C[Si](C)(C)Cl	32.6 ± 0.6	-16.0 ± 0.6
C=C(O)[OH+]C[Si](C)(C)Cl	84.0 ± 0.7	22.3 ± 0.6

From C=C(O)C(=O)N=C=C(C)C
CC(C)=C1CC(=O)C(O)=N1	34.1 ± 0.7	-31.1 ± 0.7
CC(C)(C#N)CC(O)=C=O	43.2 ± 0.7	-4.8 ± 0.7
C=C=O.CC(C)C#N.[C-]#[O+]	43.3 ± 0.7	-0.4 ± 0.7
C=C1OC1(O)N=C=C(C)C	48.0 ± 0.7	37.8 ± 0.7
CC(=O)C(=O)N=C=C(C)C	69.8 ± 0.7	-4.1 ± 0.7

From CO/C(C)=N/C1CO1
C=C(/N=C\CO)OC	40.5 ± 0.6	3.0 ± 0.6
COC(C)/N=C\C=O	42.3 ± 0.6	-2.7 ± 0.6
CO/C(C)=N/CC=O	52.4 ± 2.1	-18.3 ± 0.6
C=C(/N=C/CO)OC	52.7 ± 0.6	-0.7 ± 0.6
CO/C(C)=N/C(C)=O	64.5 ± 2.1	-36.6 ± 0.6
C=C(/N=C/OC)OC	66.6 ± 0.6	-4.9 ± 0.6

From C[C@H]1CCOC[C@]1(N)O
CC1CCOCC1=O.N	48.1 ± 0.6	11.9 ± 0.6
CC1CCOCC1=N.O	58.4 ± 0.6	15.5 ± 0.6
CC1CCOC=C1N.O	65.8 ± 0.6	17.2 ± 0.6
CCCCOCC(N)=O	83.1 ± 0.7	-3.0 ± 0.6
COCCC(C)C(N)=O	85.6 ± 0.6	-3.5 ± 0.6
C[C@@H](CC=O)[C@@](C)(N)O	97.2 ± 2.1	1.5 ± 0.6
COCCC(C)C(=N)O	100.5 ± 0.6	10.0 ± 0.6
CCCCOCC(=N)O	102.5 ± 0.6	12.0 ± 0.6

From CN[Si@H](N)[C@@H]1C=COC[C@@H]1C
C=CC.CN[SiH](N)/C=C\C=O	53.4 ± 0.8	27.2 ± 0.8

From CCC(O)CC#N
C=C=N.CCC=O	52.9 ± 0.5	40.6 ± 0.5
CC/C=C\C#N.O	62.7 ± 0.5	12.6 ± 0.5
CC/C=C/C#N.O	64.3 ± 0.5	12.9 ± 0.5
C/C=C\O.C=C=N	72.0 ± 0.5	49.1 ± 0.5
C/C=C\CC#N.O	74.4 ± 0.5	15.5 ± 0.5
C/C=C/CC#N.O	74.8 ± 0.5	13.7 ± 0.5
CC#N.CCC=O	88.9 ± 0.5	12.8 ± 0.5
CC.N#CCC=O	94.3 ± 0.5	18.3 ± 0.5
CCC(O)C=C=N	95.1 ± 0.5	26.9 ± 0.5
N=C1CCC(O)C1	97.7 ± 0.6	2.3 ± 0.5

From C=CC[C@H](C)[C@@H](C)ON
C=CC.C=CC(C)ON	62.1 ± 0.7	24.4 ± 0.6
C[C@H]1CCCNO[C@@H]1C	64.8 ± 0.6	-15.3 ± 0.6

From C=NN(O)CC.CC(=N)C(=S)S
C=NN(CC)OC(S)(S)C(C)=N	35.0 ± 0.8	-3.6 ± 0.8
CCN(O)/N=C/S/C(S)=C(\C)N	67.5 ± 0.8	-17.2 ± 0.8

From C/C=C(C)/C(N)=C(\S)CCl
CC/C(C)=C(/N)C(=S)CCl	25.9 ± 0.7	2.2 ± 0.7